Calculated reaction energies (gas phase, no zero-point energy; relative to separate molecules; products apart, ions in contact; machine-learned potential, ±0.7 kcal/mol)

Start: CCC(S)C=N.NC1=CCC1Br
* CC[C@@H](S)[C@@H](N)[C@H]1C[C@H](Br)C1=N, ΔE -22.3 kcal/mol  (addition)
* CC[C@@H](S)CN[C@@]1(N)C=C[C@H]1Br, ΔE -9.1 kcal/mol  (addition)
* CC[C@@H](S)CN[C@]1(N)C=C[C@H]1Br, ΔE -9.1 kcal/mol  (addition)

---

Start: CS(=O)(=O)OCCS.[CH2-][S+](C)C
* CS(=O)(=O)OCC[S-].C[S+](C)C, ΔE -17.9 kcal/mol  (hydrogen transfer between molecules)

---

Start: CC(=C=C(N)CN)C=O
* C/C(C=O)=C/C1(N)CN1, ΔE 4.3 kcal/mol
* C/C(C=O)=C/C(N)=C\N, ΔE -12.2 kcal/mol  ([1,3] hydrogen shift)
* C/C(C=O)=C/C(=N)CN, ΔE -12.7 kcal/mol  ([1,3] hydrogen shift)
* C.N=C(C#CC=O)CN, ΔE 26.7 kcal/mol  (loss of methane)